Loss of water, calculated (electronic energies, gas phase; products apart; closed-shell steps only)

(barrier, reaction energy; kJ/mol)
CC1(C)C(O)CN1N | CC1(C)C=CN1N.O | 319 ± 2 | 76 ± 2
CN[C@@](O)(F)[C@@H](OC)ON | C/N=C(/F)C(OC)ON.O | 284 ± 3 | 88 ± 3
O[C@@]1(S)CCC[C@@H]([SiH3])C1 | O.[SiH3]C1CCCC(=S)C1 | 166 ± 3 | 50 ± 3
N#C[C@@H]1SCC[C@@H]1O | N#CC1C=CCS1.O | 304 ± 2 | 60 ± 2
CCCC(C)(O)CO | CC/C=C(/C)CO.O | 305 ± 1 | 73 ± 1
CC(C)C(C(=O)O)C(C)(C)O | CC(C)=C(C(=O)O)C(C)C.O | 314 ± 2 | 72 ± 2
CN(N)C(O)(Cl)NCCl | CN(N)/C(Cl)=N/CCl.O | 194 ± 3 | 31 ± 3
CSCC(C)/C=C/O | C#CC(C)CSC.O | 345 ± 2 | 110 ± 2
CC1=C(N)CC(O)C1(C)C | CC1=C(N)C=CC1(C)C.O | 283 ± 3 | 47 ± 3
C[C@@H](C[C@@](C)(O)C=N)N(C)O | C=C(C=N)CC(C)N(C)O.O | 308 ± 3 | 71 ± 3